Addition: 10 computed examples (electronic energies, gas phase; relative to separate molecules; machine-learned potential)

(barrier, reaction energy; kJ/mol)
- C#CCCCC.O/C(S)=C(\F)Cl → CCCC=C=C[C@](O)(S)[C@H](F)Cl: 163 ± 4, -127 ± 4
- C=C=CCO.C=CC=C → C=CC(C)CC#CCO: 150 ± 2, -92 ± 2
- C#N.C=C=CCC=C → C#CC(C=N)CC=C: 142 ± 2, -33 ± 2
- Br.C=C=CS(C)(=O)=O → CS(=O)(=O)/C=C\CBr: 188 ± 9, -122 ± 3
- BC.C=C=CCC#N → C=CC(BC)CC#N: -19 ± 2, -191 ± 2
- C=C=CC(=C)C.CC(=O)O → C#CC(C(=C)C)C(C)(O)O: 192 ± 2, 26 ± 2
- C=C/C=C/OC.C=C=CCC#N → C=C=C[C@H](OC)[C@H](C=C)CC#N: 216 ± 4, -78 ± 4
- FC1ONC1=S.SC/C=C1\CO1 → F[C@H]1ON[C@@]1([S-])[C@H](CS)C1=[O+]C1: 101 ± 4, 67 ± 4
- C=C=CC(C)=O.c1cc[nH]c1 → C=C=CC(C)(O)n1cccc1: 206 ± 3, -24 ± 3
- C=C=CC(N)=O.O → C=C(O)CC(N)=O: 215 ± 2, -127 ± 2